Calculated reactions (gas phase, no zero-point energy; relative to separate molecules; machine-learned potential)

# C=C1C/C1=N\O.N=C1CC=CP1
- CC1(P2C=CCC2=N)C/C1=N\O: barrier 25.7 ± 2.2 kcal/mol
- C[C@@]1([C@H]2C=CC(=N)P2)C/C1=N\O: barrier 28.2 ± 0.8 kcal/mol
- N=C1C[C@@H]2[C@@H](CC3=C(C3)N2O)P1: barrier 29.5 ± 0.9 kcal/mol
- N=C1CCC(CC2=CC/2=N\O)P1: barrier 36.1 ± 1.0 kcal/mol
- C=C1C=C1N(O)C1CCC(=N)P1: barrier 45.6 ± 0.9 kcal/mol
- C=C1C/C1=N\OC1CPC(=N)C1: barrier 48.0 ± 0.9 kcal/mol
# CNOC(C)(N)N
- CC(=N)N.C[NH2+][O-]: barrier 31.3 ± 0.5 kcal/mol
- CC(=N)N.CNO: barrier 41.8 ± 0.5 kcal/mol
- C=N.CC(N)(N)O: barrier 61.0 ± 0.5 kcal/mol
- C=N.CC(N)=O.N: barrier 74.8 ± 0.5 kcal/mol